Easiest reactions found, calculated (electronic energies, gas phase; products apart; machine-learned potential, ±4 kJ/mol)

Reactant: [OH+]=C(Cc1ccco1)O[B-](F)(F)F
Product: FB(F)F.O=C(O)Cc1ccco1
Barrier: 177 kJ/mol
Reaction energy: +58 kJ/mol

Reactant: [OH+]=C(Cc1ccco1)O[B-](F)(F)F
Product: FB(F)F.O.O=C=Cc1ccco1
Barrier: 361 kJ/mol
Reaction energy: +203 kJ/mol